Hydrogen transfer between molecules: 6 computed examples (gas phase, electronic energies; relative to separate molecules; products in contact)

(reaction energy, barrier; kcal/mol)
OC1CO1.[CH2-][S+](C)C → C[S+](C)C.[O-]C1CO1: -15.2 ± 0.6, -3.6 ± 0.6
CN(C=N)CO.N=C=NC1CN1 → CN(C=[NH2+])CO.N#C[N-]C1CN1: -2.1 ± 0.8, 0.5 ± 0.8
Cl/C=C1\CCS1.O=c1[nH][nH]c(=S)o1 → ClCC1=[S+]CC1.O=c1[nH]nc([S-])o1: 3.9 ± 0.9, 24.7 ± 0.9
C=c1nnc(=C=O)o1.CS/C=C(/C)O → C=C(O)/C=[S+]/C.C=c1nn/c(=C/[O-])o1: 9.1 ± 2.3, 31.3 ± 2.3
C=c1nnc(=C=O)o1.CS/C=C(/C)O → C=C(O)/C=[S+]/C.C=c1nn/c(=C\[O-])o1: 9.2 ± 1.0, 36.2 ± 2.2
C#CC(=C)CS.Nc1noc(Cl)n1 → C#CC(=C)C=[SH+].NC1=NOC(Cl)[N-]1: 49.3 ± 2.2, 51.9 ± 0.9